Computed reactions and their energies (gas phase, electronic energies; relative to separate molecules; products apart, ions in contact; closed-shell steps only)

From CSCC(C)(N)[O-]

| product | reaction energy (kcal/mol) | kind |
|---|---|---|
| [CH2-]SCC(C)(N)O | 11.9 ± 0.5 | [1,5] hydrogen shift |
| CC(N)=O.[CH2-]SC | 5.6 ± 0.5 | dissociation |
| CS[CH-]C(C)(N)O | 18.8 ± 0.5 | [1,3] hydrogen shift |
| C.CSCC(=N)[O-] | -12.1 ± 0.5 | loss of methane |
| [CH2-]C(N)(O)CSC | 28.2 ± 0.5 | [1,3] hydrogen shift |
| COC(C)(N)C[S-] | -8.5 ± 0.5 | [1,4] shift of a group |
| CC1(N)CO1.C[S-] | 18.0 ± 0.5 |  |

---

From CC1(C)BSC1.O=c1[nH]sc(=O)o1

| product | reaction energy (kcal/mol) | kind |
|---|---|---|
| CC1(C)BOC2(NSC(=O)O2)SC1 | -25.4 ± 0.9 |  |
| CC1(C)BOC(=O)NSC(=O)SC1 | -27.0 ± 0.9 |  |
| CC(C)CSBn1sc(=O)oc1=O | -46.1 ± 0.9 |  |

---

From CCC(C)(C)CCOC

| product | reaction energy (kcal/mol) | kind |
|---|---|---|
| C=CC(C)(C)CC.CO | 14.9 ± 0.4 | loss of methanol |

---

From [O-]CCC(Cl)OC(F)(F)F

| product | reaction energy (kcal/mol) | kind |
|---|---|---|
| OCC[C-](Cl)OC(F)(F)F | 2.4 ± 0.7 | [1,4] hydrogen shift |
| FC(F)(F)OC1CCO1.[Cl-] | -28.4 ± 0.7 | loss of chloride |
| C=COC(F)(F)F.C=O.[Cl-] | -18.6 ± 0.7 |  |
| ClC1CCO1.[O-]C(F)(F)F | -27.0 ± 0.7 |  |
| OC/C=C/Cl.[O-]C(F)(F)F | -37.1 ± 0.7 |  |
| OC/C=C\OC(F)(F)F.[Cl-] | -28.9 ± 0.7 | loss of chloride |
| OC/C=C/OC(F)(F)F.[Cl-] | -37.4 ± 0.7 | loss of chloride |
| O[CH-]CC(Cl)OC(F)(F)F | 33.5 ± 0.7 | [1,2] hydrogen shift |

---

From C=C(C)POC.CP1CNCO1

| product | reaction energy (kcal/mol) | kind |
|---|---|---|
| COP/C(C)=C/CNCP(C)O | -11.6 ± 0.8 |  |
| COPC(C)(C)N1COP(C)C1 | -13.4 ± 0.8 | addition |
| C=C(CCNCP(C)O)POC | -10.9 ± 0.8 |  |

---

From CN1N=C(C(=O)F)CS1

| product | reaction energy (kcal/mol) | kind |
|---|---|---|
| C[NH+]1[N-]C(C(=O)F)=CS1 | 35.3 ± 0.7 | hydrogen shift |
| C/N=N/C(=C\S)C(=O)F | 8.9 ± 0.6 |  |
| C/N=N/C(C=S)C(=O)F | 17.5 ± 0.7 |  |

---

From NC1=CPNCC1

| product | reaction energy (kcal/mol) | kind |
|---|---|---|
| N=C1CCNPC1 | 1.8 ± 0.5 | [1,3] hydrogen shift |
| NC/C=C(/N)C=P | 26.5 ± 0.5 |  |
| N=C(C=P)CCN | 26.0 ± 0.5 |  |
| NC1C=PNCC1 | 1.3 ± 0.5 | [1,3] hydrogen shift |
| C=C(N)CCN=P | 27.4 ± 0.5 |  |
| N=CCC(N)C=P | 28.8 ± 0.5 |  |
| C=NP/C=C(\C)N | 18.5 ± 0.5 |  |

---

From CC/C=C(\F)C(C=O)CC

| product | reaction energy (kcal/mol) | kind |
|---|---|---|
| C=C.CCC/C(F)=C/C=O | 23.1 ± 0.7 | loss of ethylene |
| C/C=C\[C@]1(F)[C@H](O)[C@H]1CC | 21.6 ± 0.7 |  |
| CCC=C=C(C=O)CC.F | 19.4 ± 0.7 | loss of hydrogen fluoride |
| CCC1=C(F)C(CC)OC1 | 1.8 ± 0.7 |  |
| CCC1=CO[C@H](CC)[C@@H]1F | -4.8 ± 0.7 |  |
| CC/C=C(F)/C(=C/O)CC | 3.7 ± 0.7 | [1,3] hydrogen shift |
| C/C=C\[C@]1(F)[C@@H](O)[C@@H]1CC | 21.8 ± 0.7 |  |
| CCC/C(F)=C(\C=O)CC | -5.3 ± 0.7 | [1,3] hydrogen shift |

---

From CN1C[SiH2]1.CSN1C=C(C=N)S1

| product | reaction energy (kcal/mol) | kind |
|---|---|---|
| CSN1C/C(=C\N[SiH]2CN2C)S1 | -41.0 ± 0.8 | addition |

---

From CC(C)[C@H](O)[C@@H](C)CN

| product | reaction energy (kcal/mol) | kind |
|---|---|---|
| C=C(C)C(O)C(C)C.N | 14.8 ± 0.6 | loss of ammonia |
| C/C(=C/C(C)C)CN.O | 15.5 ± 0.6 | loss of water |
| CC(C)C=O.CCCN | 17.1 ± 0.6 |  |
| C/C=C(\O)C(C)C.[CH2-][NH3+] | 87.5 ± 0.6 |  |
| C=N.CCC(O)C(C)C | 25.6 ± 0.6 |  |

---

From C=C(C=N)C(N)C=O

| product | reaction energy (kcal/mol) | kind |
|---|---|---|
| C/C(C=N)=C/N.[C-]#[O+] | -8.6 ± 0.6 | loss of carbon monoxide |
| C=C(C=N)C(=[NH2+])C[O-] | 52.6 ± 0.6 | [1,2] hydrogen shift |
| C=C=CN.N=CC=O | 42.3 ± 0.6 |  |
| N=CC1=C(N)COC1 | -6.7 ± 0.6 |  |
| C=C(C=N)/C(N)=C\O | 10.6 ± 0.6 | [1,3] hydrogen shift |
| N=C=C1COCC1N | 14.1 ± 0.6 |  |

---

From N=C=C=C(N)SNS

| product | reaction energy (kcal/mol) | kind |
|---|---|---|
| N=C=CC(=[NH2+])SN[S-] | 4.1 ± 0.6 | [1,5] hydrogen shift |
| N=C(C#CN)SNS | 0.8 ± 0.6 | [1,5] hydrogen shift |
| N=C=CC(=N)SNS | -12.6 ± 0.6 | [1,3] hydrogen shift |